Computed reactions and their energies (gas phase, electronic energies; reactants and products apart; from a machine-learned potential)

From C=C=O.C=P
→ O=C1CPC1: reaction energy -151 ± 1 kJ/mol  ([2+2] cycloaddition)
→ O=C1CCP1: reaction energy -133 ± 1 kJ/mol  ([2+2] cycloaddition)
→ C#COPC: reaction energy -10 ± 1 kJ/mol  (addition)
→ CPC=C=O: reaction energy -138 ± 2 kJ/mol  (addition)
→ C=PC(C)=O: reaction energy -116 ± 2 kJ/mol  (addition)
→ C#COCP: reaction energy 82 ± 2 kJ/mol  (addition)

* * *

From BO.O=C=Cc1ccco1
→ O=CC(BO)c1ccco1: reaction energy -136 ± 3 kJ/mol  (addition)
→ O=C=C[C@@H]1OC=C[C@H]1BO: reaction energy -50 ± 3 kJ/mol  (addition)
→ BOC(=O)Cc1ccco1: reaction energy -114 ± 3 kJ/mol  (addition)
→ BOC1C=C(C=C=O)OC1: reaction energy 2 ± 3 kJ/mol  (addition)
→ BO[C@@H]1C=C[C@@H](C=C=O)O1: reaction energy 14 ± 3 kJ/mol  (addition)

* * *

From C/C(N)=C\[C@@]12C[C@]1(C)OO2
→ CC(=O)CC(=O)/C=C(\C)N: reaction energy -445 ± 3 kJ/mol

* * *

From C=CN(C)C.CN
→ CNC(C)N(C)C: reaction energy -72 ± 2 kJ/mol  (addition)
→ CNCCN(C)C: reaction energy -59 ± 2 kJ/mol  (addition)
→ CC(CN)N(C)C: reaction energy -84 ± 2 kJ/mol  (addition)
→ C[NH+](C)[CH-]CCN: reaction energy 146 ± 2 kJ/mol  (addition)
→ C=CNC.CNC: reaction energy 6 ± 2 kJ/mol
→ C=CCN.CNC: reaction energy 5 ± 2 kJ/mol
→ CCC(N)N(C)C: reaction energy -99 ± 2 kJ/mol
→ C=C(C)N(C)C.N: reaction energy -52 ± 2 kJ/mol

* * *

From C[C@@H]1[C@@H](C)P(CO)C[C@@H]1C
→ C=O.C[C@H]1[C@@H](C)CP[C@@H]1C: reaction energy 83 ± 3 kJ/mol  (loss of formaldehyde)
→ CC1C[PH]2(CO2)C(C)C1C: reaction energy 120 ± 3 kJ/mol
→ C=CC(C)CP(CC)CO: reaction energy 85 ± 3 kJ/mol

* * *

From C/C=C/C(C)(Cl)[SiH2]CBr
→ C/C=C/[C@@H](C)[Si@H](Cl)CBr: reaction energy -164 ± 3 kJ/mol
→ C=C(/C=C/C)[SiH2]CBr.Cl: reaction energy 62 ± 3 kJ/mol  (loss of hydrogen chloride)
→ C/C=C/[C@@](C)(Cl)[Si@H](C)Br: reaction energy -174 ± 3 kJ/mol
→ CC=C=C(C)[SiH2]CBr.Cl: reaction energy 106 ± 3 kJ/mol  (loss of hydrogen chloride)

* * *

From C=CO.CS/C=C/N(C)C
→ CSCC(CC=O)N(C)C: reaction energy -100 ± 3 kJ/mol  (addition)
→ CC=O.CS/C=C/N(C)C: reaction energy -39 ± 3 kJ/mol  (hydrogen shift, carried by another molecule)
→ CS[C@@H]1[C@H](O)C[C@H]1N(C)C: reaction energy -74 ± 3 kJ/mol  ([2+2] cycloaddition)

* * *

From C[C@@]1(S)OCC[C@@H]1CF
→ CC(=S)C(CF)CCO: reaction energy 36 ± 3 kJ/mol
→ CC(=S)OCCCCF: reaction energy 6 ± 3 kJ/mol

* * *

From C[Si](C)(C)C=C=O.NN
→ C[Si](C)(C)CC(=O)NN: reaction energy -154 ± 3 kJ/mol  (addition)

* * *

From CCC=C=O.c1ccoc1
→ CC/C=C1/O[C@@H]2C=C[C@H]1O2: reaction energy 11 ± 2 kJ/mol  ([4+2] cycloaddition)
→ CC[C@@H]1C(=O)[C@H]2C=CO[C@H]21: reaction energy -51 ± 2 kJ/mol  ([2+2] cycloaddition)
→ C/C=C/C(=O)C1C=COC1: reaction energy -54 ± 2 kJ/mol  (addition)
→ CCCC(=O)c1ccoc1: reaction energy -136 ± 2 kJ/mol  (addition)
→ CCC(=C=O)C1C=CCO1: reaction energy -17 ± 2 kJ/mol  (addition)
→ CCC#COC1CC=CO1: reaction energy 108 ± 2 kJ/mol  (addition)
→ CC/C=C(/O)c1ccoc1: reaction energy -81 ± 2 kJ/mol  (addition)

* * *

From O=C=COC(F)(F)F.[SiH4]
→ O=CC([SiH3])OC(F)(F)F: reaction energy -170 ± 3 kJ/mol  (addition)
→ O=C=C([SiH3])OC(F)(F)F.[H][H]: reaction energy -15 ± 3 kJ/mol

* * *

From C[C@@]12ON[C@]1(C)O2
→ C/C([O-])=C(/C)[NH+]=O: reaction energy -155 ± 2 kJ/mol
→ CC1=NOC1(C)O: reaction energy -120 ± 2 kJ/mol